[R]C1=CC(=O)OC1=O with hydrogen bromide: computed barriers for 13 substituents R (gas phase, no zero-point energy; relative to separate molecules; lowest routes found; ±0.03 eV)

R = cyclobutyl: Br.O=C1C=C(C2CCC2)C(=O)O1 → O=C(Br)/C=C(\C(=O)O)C1CCC1

R,barrier / eV,reaction energy / eV
trimethylsilyl,1.30,0.02
cyclobutyl,1.32,0.09
methylsulfinyl,1.32,-0.09
ethyl,1.33,0.06
2-oxopropyl,1.33,0.04
methyl,1.34,0.06
4-aminophenyl,1.34,0.06
dimethylphosphino,1.34,0.02
silyl,1.35,0.03
bromo,1.41,-0.01
fluoro,1.41,-0.03
carboxy,1.45,-0.02
propargyl,1.46,0.04